Calculated relative energies of isomers, eV (gas phase, electronic energies; best shapes found; ±0.03 eV)

| isomer | energy |
|---|---|
| C=C(C(N)=S)C(O)CC | 0.00 |
| C=CC(=N)SC(O)CC | 0.35 |
| C=C=C(N)SC(O)CC | 1.32 |

| isomer | energy |
|---|---|
| C=C(C)[Si](C)(C)CC#N | 0.00 |
| C=C(CC#N)[Si](C)(C)C | 0.10 |
| C=C1CC(=N)C[Si]1(C)C | 0.27 |
| C=C(C)[Si](C)(C)C=C=N | 0.96 |
| C=C1CC(=[Si](C)C)CN1 | 1.89 |
| C=C(N)CC(=C)[Si](=C)C | 2.25 |

| isomer | energy |
|---|---|
| O=P(O)(O)COC(F)(F)F | 0.00 |
| O=P([O-])([OH2+])COC(F)(F)F | 1.38 |
| OP(O)(O)=COC(F)(F)F | 1.79 |

| isomer | energy |
|---|---|
| CS(=O)C(Cl)CC[O-] | 0.00 |
| C/S([O-])=C(\Cl)CCO | 0.05 |
| C=S([O-])C(Cl)CCO | 0.05 |